Lowest calculated barriers found (gas phase, electronic energies; reactants and products apart; closed-shell steps only)

Start: COC(N)CCCF

| product | barrier (kcal/mol) | reaction energy (kcal/mol) | kind |
|---|---|---|---|
| CO.N=CCCCF | 58.0 ± 0.6 | 16.9 ± 0.6 | loss of methanol |
| C=CCC(N)OC.F | 63.0 ± 0.6 | 14.0 ± 0.6 | loss of hydrogen fluoride |
| CO/C=C/CCF.N | 75.0 ± 0.6 | 17.9 ± 0.6 | loss of ammonia |
| CN.O=CCCCF | 76.5 ± 0.6 | 10.1 ± 0.6 | loss of methylamine |

Start: F[C@H]1S[C@H]2P[C@@H]12

| product | barrier (kcal/mol) | reaction energy (kcal/mol) | kind |
|---|---|---|---|
| F[C@@H](S)[C@H]1C=P1 | 48.9 ± 0.4 | 9.8 ± 0.4 |  |
| FC1SC=C1P | 50.8 ± 2.0 | 2.8 ± 0.4 |  |
| F/C=C/PC=S | 51.0 ± 0.5 | -0.5 ± 0.4 |  |
| FPC1C=CS1 | 56.7 ± 0.4 | -21.6 ± 0.4 |  |

Start: B/C(C)=C(\C)F.OCC1=NCC1

| product | barrier (kcal/mol) | reaction energy (kcal/mol) | kind |
|---|---|---|---|
| B[C@](C)([C@@H](C)F)[C@@]1(CO)CC=N1 | 39.4 ± 0.8 | -10.0 ± 0.8 | addition |

Start: C1=C2OCC(OC1)O2

| product | barrier (kcal/mol) | reaction energy (kcal/mol) | kind |
|---|---|---|---|
| C=CC(=O)OCC=O | 16.1 ± 0.4 | -51.1 ± 0.4 |  |
| OCC=C1OC=CO1 | 70.3 ± 0.3 | -26.2 ± 0.3 |  |